Computed reactions, easiest found (gas phase, no zero-point energy; products apart; ±3 kJ/mol)

# CC(=C=C=C(N)F)CC1CN1
  CC(=C=C=C=N)CC1CN1.F   reaction energy 66 kJ/mol; activation energy 216 kJ/mol
  C/N=C/CC(C)=C=C=C(N)F   reaction energy -50 kJ/mol; activation energy 278 kJ/mol
  CC(=C=C=C(N)F)/C=C/CN   reaction energy -62 kJ/mol; activation energy 286 kJ/mol